Computed reactions, easiest found (electronic energies, gas phase; relative to separate molecules; products apart, ions in contact; closed-shell steps only; from a machine-learned potential)

SCc1ccncc1.c1c[nH]cn1

| product | barrier (kcal/mol) | reaction energy (kcal/mol) | kind |
|---|---|---|---|
| SCC1=C[C@@H]2N=C[C@H]1[C@@H]1N=CN[C@@H]12 | 35.5 ± 0.9 | 9.9 ± 0.9 | [4+2] cycloaddition |
| C1=NCC(SCc2ccncc2)N1 | 46.5 ± 0.9 | -3.4 ± 0.9 | addition |
| SCC1=C[C@@H]2N=C[C@H]1[C@@H]1NC=CN21 | 48.4 ± 0.9 | 33.8 ± 0.9 | [4+2] cycloaddition |
| SCC1=CC=NC[C@@H]1[C@@H]1C=NC=N1 | 62.6 ± 0.9 | 22.9 ± 0.9 | addition |


C=CC(C)(N)/C(C)=C/C

| product | barrier (kcal/mol) | reaction energy (kcal/mol) | kind |
|---|---|---|---|
| C=C[C@@]1(C)[C@H](C)[C@]1(C)N | 64.9 ± 0.6 | 4.5 ± 0.6 |  |
| C/C=C(\C)[C@@]1(C)N[C@H]1C | 80.3 ± 2.1 | 5.2 ± 0.6 |  |
| C/C=C(\C)C(C)=N.C=C | 99.4 ± 0.6 | 13.1 ± 0.6 | loss of ethylene |
| CC1=C(C)C(C)(N)CC1 | 101.6 ± 0.7 | -24.5 ± 0.6 |  |


C=C(/C=N\SC)C(O)(F)BO

| product | barrier (kcal/mol) | reaction energy (kcal/mol) | kind |
|---|---|---|---|
| C=C(/C=N\SC)[BH-](O)C(=[OH+])F | 36.5 ± 0.8 | 20.6 ± 0.8 | [1,2] shift of a group |
| CS/N=C\[C@@]1(C)O[C@@]1(F)BO | 60.9 ± 0.8 | 6.0 ± 0.8 |  |
| CS/N=C\[C@@H]1COB[C@]1(O)F | 74.5 ± 0.8 | -6.5 ± 0.8 |  |
| CS/N=C\[C@@H]1COB[C@@]1(O)F | 77.0 ± 0.8 | -5.6 ± 0.8 |  |


C=C=C(F)SSS/N=C(/C)Cl

| product | barrier (kcal/mol) | reaction energy (kcal/mol) | kind |
|---|---|---|---|
| C=C(SS/N=C(/C)Cl)C(F)=S | 38.0 ± 2.1 | -19.0 ± 0.8 | [1,3] shift of a group |
| C=C=NSSSC(F)=C=C.Cl | 46.5 ± 0.8 | 33.7 ± 0.8 | loss of hydrogen chloride |
| C/C(Cl)=N/SSSC#CCF | 66.9 ± 0.8 | -0.6 ± 0.8 | [1,3] shift of a group |


CC(C)/C(=C/N)CO

| product | barrier (kcal/mol) | reaction energy (kcal/mol) | kind |
|---|---|---|---|
| C=C(C=N)C(C)C.O | 40.9 ± 0.6 | 6.6 ± 0.6 | loss of water |
| CC(C)C(C=N)CO | 57.5 ± 0.6 | -2.3 ± 0.6 |  |
| C[C@@H]1C[C@@]1(CN)CO | 82.3 ± 2.1 | 10.8 ± 0.6 |  |


Cl.FC(F)(F)CS

| product | barrier (kcal/mol) | reaction energy (kcal/mol) | kind |
|---|---|---|---|
| F.FC(F)(Cl)CS | 57.6 ± 0.5 | 7.0 ± 0.5 |  |
| FC(F)(F)CCl.S | 75.7 ± 0.5 | 5.1 ± 0.5 |  |


[N-]=[N+]=NCC(N)=O

| product | barrier (kcal/mol) | reaction energy (kcal/mol) | kind |
|---|---|---|---|
| N#N.N=CC(N)=O | 39.1 ± 2.1 | -52.7 ± 0.5 | loss of nitrogen |
| [N-]=[N+]=NCC(=N)O | 47.6 ± 0.5 | 12.1 ± 0.5 | [1,3] hydrogen shift |
| [N-]=[N+]=N/C=C(\N)O | 64.8 ± 0.5 | 21.7 ± 0.5 | [1,3] hydrogen shift |
| N=N/N=C\C(N)=O | 65.3 ± 0.5 | 15.1 ± 0.5 | [1,4] hydrogen shift |
| C=N/N=N\C(N)=O | 66.3 ± 0.5 | 19.6 ± 0.5 | [1,4] shift of a group |
| C=C(N)ON=[N+]=[N-] | 72.0 ± 0.5 | 67.8 ± 0.5 | [3,3] sigmatropic shift |


COC(F)(OC=O)C1=NC1

| product | barrier (kcal/mol) | reaction energy (kcal/mol) | kind |
|---|---|---|---|
| CO/C(F)=C1/CN1.O=C=O | 54.0 ± 0.8 | -8.4 ± 0.7 | loss of carbon dioxide |
| COC(O)(F)C1=NC1.[C-]#[O+] | 55.3 ± 0.7 | 2.3 ± 0.7 | loss of carbon monoxide |
| C=O.O=CO/C(F)=C1\CN1 | 56.6 ± 0.7 | 26.6 ± 0.7 | loss of formaldehyde |
| CO/C(F)=C1\CN1OC=O | 62.0 ± 0.8 | 43.1 ± 0.7 | [3,3] sigmatropic shift |
| COC(F)C1=NC1.O=C=O | 67.4 ± 0.7 | -16.4 ± 0.7 | loss of carbon dioxide |
| COC=O.O=C(F)C1=NC1 | 72.3 ± 0.7 | 0.3 ± 0.7 |  |
| CO/C(OC=O)=C1C=N/1.F | 80.8 ± 0.7 | 34.1 ± 0.7 | loss of hydrogen fluoride |
| CO.O=CO/C(F)=C1C=N/1 | 94.3 ± 2.1 | 42.1 ± 0.7 | loss of methanol |
| CO[C@@]1(F)O[C@H](O)[C@@H]2N=C21 | 94.4 ± 0.8 | 20.7 ± 0.7 |  |


C=[O+][O-].[N-]=[N+]=NC[N+](=O)[O-]

| product | barrier (kcal/mol) | reaction energy (kcal/mol) | kind |
|---|---|---|---|
| [N-]=[N+]=NC[N+]1([O-])OCOO1 | 3.6 ± 0.7 | -14.2 ± 0.7 | [3+2] cycloaddition |
| C=O.N#N.O=NC[N+](=O)[O-] | 13.5 ± 0.8 | -97.3 ± 0.7 | loss of formaldehyde |
| O=[N+]([O-])/C=N\N=N/COO | 13.6 ± 0.8 | -27.1 ± 0.7 | addition |
| C=O.[N-]=[N+]=NC(O)[N+](=O)[O-] | 15.4 ± 0.7 | -95.0 ± 0.7 |  |
| C#N.N#N.O=NOCOO | 26.9 ± 2.1 | -99.9 ± 0.7 | loss of hydrogen cyanide |


Br.NCCS

| product | barrier (kcal/mol) | reaction energy (kcal/mol) | kind |
|---|---|---|---|
| [Br-].[H][H].[NH2+]=CCS | 38.7 ± 0.4 | 18.4 ± 0.4 | loss of hydrogen |


C=C/C=C/OC.CCCN=[N+]=[N-]

| product | barrier (kcal/mol) | reaction energy (kcal/mol) | kind |
|---|---|---|---|
| CCCN1N=NCC1/C=C/OC | 21.6 ± 0.8 | -21.0 ± 0.8 | [3+2] cycloaddition |


C=P.SCc1cccs1

| product | barrier (kcal/mol) | reaction energy (kcal/mol) | kind |
|---|---|---|---|
| CPC1C=CS/C1=C\S | 20.5 ± 0.6 | -14.9 ± 0.6 | addition |
| CPC1C=CS/C1=C/S | 22.0 ± 0.6 | -14.7 ± 0.6 | addition |
| CPSCc1cccs1 | 29.3 ± 0.6 | -41.7 ± 0.6 | addition |